Calculated relative energies of isomers, kcal/mol (gas phase, electronic energies; best shapes found; ±0.6 kcal/mol)

OC/C(=C/C=C/S)C[SiH3] < OC/C(=C\C=C/S)C[SiH3] < OCC(/C=C\C=S)C[SiH3] < OC[C@@]1(C[SiH3])C[C@@H]2S[C@@H]21 < OC[C@@]1(C[SiH3])C=C[C@@H]1S < [SiH3]C[C@]12CO[C@H]1C[C@@H]2S
0.0, 1.4, 3.2, 8.2, 13.5, 19.1

CC(=O)CCC(=O)N(C)C < C=C(O)CCC(=O)N(C)C < C/N=C1/CCC(C)(OC)O1 < CC1=CCC(O)(N(C)C)O1 < C=C1CCC(O)(N(C)C)O1 < CC(=O)C/C=C(\[O-])[NH+](C)C
0.0, 13.7, 15.7, 21.6, 22.9, 37.7

CC(=O)N(C)CN(C)C < C=C(O)N(C)CN(C)C < C=C([O-])[NH+](C)CN(C)C
0.0, 25.6, 39.9

O=C1CC(O)CN1CBr < CN(CBr)C(=O)CC=O < CN(CBr)C(=O)/C=C/O < CN(CBr)/C(O)=C\C=O
0.0, 12.5, 17.2, 29.9